Lowest calculated barriers found (electronic energies, gas phase; products apart; from a machine-learned potential, ±3 kJ/mol)

C=C(C)/C(O)=C(\C)C(C)ON

| product | barrier (kJ/mol) | reaction energy (kJ/mol) |
|---|---|---|
| C=C(C)C(=O)/C(C)=C\C.NO | 148 | +38 |
| C.C=C(C)C(=O)/C(C)=C\ON | 282 | +53 |